Computed barriers and reaction energies (electronic energies, gas phase; reactants and products apart)

N1[CH2:4][CH:3]([O:2][F:1])[O:5]1>>[F:1][CH:3]=[O:2].[NH+](=[CH2:4])[O-:5]
broken F1–O2, C3–C4, C3–O5; formed F1–C3
energy change -80.6 ± 0.4 kcal/mol; activation energy 29.5 ± 2.0 kcal/mol

C1NO[CH:3]1[O:2][F:1]>>C1NO[C:3]1=[O:2].[FH:1]
broken F1–O2, C3–H4; formed F1–H4
energy change -92.6 ± 0.4 kcal/mol; activation energy 36.4 ± 2.1 kcal/mol

FO[CH:1]1[CH2:2][NH:3][O:4]1>>FO[CH:1]=[O:4].[CH2:2]=[NH:3]
broken C1–C2, N3–O4
energy change -35.3 ± 0.4 kcal/mol; activation energy 39.2 ± 2.0 kcal/mol

F[O:1][CH:2]1ON[CH2:3]1>>F[OH:1].N1O[CH:2]=[CH:3]1
broken O1–C2, C3–H4; formed O1–H4
energy change 28.3 ± 0.4 kcal/mol; activation energy 69.2 ± 0.4 kcal/mol

---

C(C=[CH2:4])=[CH2:3].C=C/[CH:2]=[CH:1]/c1ccc(F)cc1>>C=C[C@H:2]1[C@H:1](c2ccc(F)cc2)[CH2:4]C=C[CH2:3]1
formed C1–C4, C2–C3
energy change -36.4 ± 1.1 kcal/mol; activation energy 23.4 ± 1.1 kcal/mol